Calculated relative energies of isomers, eV (gas phase, electronic energies; best shapes found; from a machine-learned potential, ±0.03 eV)

CC1NC/C(=C/N)P1 < C/C=N/C/C(P)=C/N < CCNCC(=P)C=N
0.00, 0.53, 0.78

CC(=O)OCS(=O)(=O)Cl < CC(=O)OC=S(=O)(O)Cl < CC1(O)OC=S(=O)(Cl)O1 < C=C1OCS(=O)(O)(Cl)O1
0.00, 2.12, 2.54, 2.59

C[C@@H]1CO/C(=N\S)[C@H](P)C1 < CC1COC(NS)=C(P)C1 < CC(CO)CC(P)=C=NS < C[C@@H]1CO[C@H]2NS[PH2]=C2C1
0.00, 0.19, 1.25, 1.29

CC1=CCSC1F < C=CC(C)C(F)=S < C=C[C@@H]1S[C@@]1(C)F < C=C/C(C)=C(/F)S < C[C@@H]1[C@@H]2CS[C@]12F
0.00, 0.66, 0.75, 0.80, 1.41